Calculated relative energies of isomers, kcal/mol (electronic energies, gas phase; best shapes found; from a machine-learned potential)

O=CCC(=O)SCc1cccs1 < O=C(/C=C/O)SCc1cccs1 < O=C/C=C1\OC2(CC=CS2)CS1 < C=C1SC=CC1OC(=S)CC=O < O=C[C@H]1C(=O)SC[C@H]2C=C[C@H]1S2
0, 2 ± 1, 17 ± 1, 31 ± 1, 67 ± 1

CC1(O)CSC(=O)C1 < CC(=O)CSC(C)=O < CC(=O)S/C=C(/C)O < C=C(O)CSC(C)=O ≈ CC(=O)S/C=C(\C)O < C=C1OC(C)(O)CS1 < CC(=O)COC(C)=S < C=C1CSC(C)(O)O1 < C=C(O)SCC(C)=O
0, 7 ± 1, 14 ± 1, 16 ± 1, 16 ± 1, 19 ± 1, 20 ± 1, 22 ± 1, 28 ± 1

N/C=N/N[SiH2]CN < NC[SiH2]/C(N)=N\N < N=NC(N)[SiH2]CN < N[N-]C(N)[SiH2]C=[NH2+]
0, 11 ± 1, 24 ± 1, 62 ± 2

CC1(C)C=C1C#N < CC1=CC(=C=N)C1 ≈ C=C(C)C=C=C=N
0, 2 ± 1, 2 ± 1

C=C1CC(F)C1=S < C=C1C=CC1(F)S < C=C1C[C@H]2S[C@@]12F < C=C1CC1(F)C=S < C=C=C(F)SC=C
0, 7 ± 1, 8 ± 1, 19 ± 1, 20 ± 1

CC(C)N(C)C(=O)Cl < CNC(C)CC(=O)Cl < C[C@H]1C[C@](O)(Cl)N1C
0, 10 ± 1, 22 ± 1

CSC(=O)CNC(C)=O < CSC(=O)C/N=C(\C)O < C=C(O)NCC(=O)SC < C[SH+]C(=O)C/N=C(/C)[O-]
0, 14 ± 1, 26 ± 1, 64 ± 1

C=CCCSC(=O)CCOC < COCCC(=O)SCC1CC1 < C=CCCOC(=S)CCOC
0, 6 ± 1, 13 ± 1

C=C1[SiH2][C@H](C)[C@@H]1C < C[C@H]1[C@@H]2C[SiH2][C@]12C < C[C@H]1[C@@]2(C)[SiH2][C@@]12C < C/C=C(/C)C(C)=[SiH2]
0, 1 ± 1, 17 ± 1, 18 ± 1

O=C(O)CC/C=C1/CCC(=S)O1 < C#CCCC(=O)SCCC(=O)O < C#CC/C=C(\O)SCCC(=O)O < C#CCCC(=O)SCC=C(O)O
0, 21 ± 1, 40 ± 1, 41 ± 1